Computed reactions, easiest found (gas phase, electronic energies; relative to separate molecules; machine-learned potential, ±0.8 kcal/mol)

C=NC#CPC.OC12CN1[SiH2]2
→ CN=C=C(PC)[Si@H]1N2C[C@@]21O: energy change -50.0 kcal/mol, activation energy 23.3 kcal/mol
→ CPC=C=NCOC12CN1[SiH2]2: energy change -28.0 kcal/mol, activation energy 33.8 kcal/mol
→ C=N/C(=C\PC)OC12CN1[SiH2]2: energy change -32.2 kcal/mol, activation energy 38.6 kcal/mol